Computed reactions, easiest found (electronic energies, gas phase; reactants and products apart; closed-shell steps only; ±0.6 kcal/mol)

reaction, barrier, reaction energy (kcal/mol)
CC(=C=CN(C)C)C(N)=O -> CC(=C=CN(C)C)C(=N)O | 47.0 | 13.4
CC(=C=CN(C)C)C(N)=O -> CC=C=CN(C)C.N=C=O | 78.1 | 21.4
CONC(N)Br.N=C1SCC1=O -> CONC(Br)NC(=N)C(=O)CS | 39.0 | -20.7
CONC(N)Br.N=C1SCC1=O -> CON(C(=N)C(=O)CS)C(N)Br | 39.8 | -19.5
CONC(N)Br.N=C1SCC1=O -> CONC(Br)NC(=O)C(=N)SC | 53.5 | -28.0
C[C@@H]1C=C[C@@H]1OC(Cl)=C=S -> C/C=C\C=C\OC(Cl)=C=S | 32.7 | -10.8
C[C@@H]1C=C[C@@H]1OC(Cl)=C=S -> CC1C=CC1=O.SC#CCl | 49.3 | 11.1
C=CN1NN1OC.CN1C=NN1 -> CON1NN1C(C)CN1C=NN1 | 92.1 | -28.7
CC/P(=[O+]\C)=C(/C)[S-] -> C=O.CC/P=C(/C)S | 51.3 | 29.8
CC/P(=[O+]\C)=C(/C)[S-] -> C/C=P/C(C)=S.CO | 68.4 | 36.5
CC/P(=[O+]\C)=C(/C)[S-] -> CCP1OCC1(C)S | 71.3 | 0.0
C[C@@]12CCO[C@@H](C1)[C@@H]2N -> CC1(C=N)C[CH-][OH+]CC1 | 82.8 | 71.6
C[C@@]12CCO[C@@H](C1)[C@@H]2N -> C[C@H]1CCO[C@H](C=N)C1 | 87.6 | -9.8
CS/C=C/C(C)N -> C/C=C/C(N)SC | 66.8 | -1.1
CS/C=C/C(C)N -> CS/C=[C-]/C(C)[NH3+] | 70.1 | 67.9
CS/C=C/C(C)N -> CSC[C@@H]1N[C@H]1C | 74.8 | 9.7
CS/C=C/C(C)N -> C.C/C(N)=C\C=S | 89.5 | 2.5
CS/C=C/C(C)N -> C=CSC.CC=N | 99.6 | 17.9
S=C(Br)C1=CNO1 -> N=CC(=O)C(=S)Br | 21.6 | -50.6
S=C(Br)C1=CNO1 -> S=C(Br)C1[C]NO1 | 66.6 | 34.6